Isomers, calculated energies in kJ/mol (gas phase, electronic energies; best shapes found; machine-learned potential, ±3 kJ/mol)

isomer,energy
C[C@]12C[C@H](CO1)SC2=O,0
CC1(C(=O)S)C=CCO1,58
CC1(C(O)=S)C=CCO1,74
C[C@]12OC=C[C@H]1[C@]2(O)S,172

---

isomer,energy
N=C/C(=C\Br)CN,0
NC1NC/C1=C/Br,59
NCC1=CNC1Br,78
BrC=C1CNNC1,81

---

isomer,energy
O=COCC1(N=O)OC=NO1,0
O=N[C@]12CO[C@H](O1)/C(=N\O)O2,92
O=N[C@H]1O[C@@]2(N=O)CO[C@@H]1O2,157

---

isomer,energy
CB1CC(F)C=C1C,0
CBCC(F)C#CC,184
CB/C(C)=C1\CC1F,211

---

isomer,energy
CC1=C(Br)CCCN1C,0
C/C(Br)=C1/CCCN1C,17
C=CCC(Br)/C(C)=N/C,53
C=CN(C)C(C)C(=C)Br,94

---

isomer,energy
CC1=NC=CC(C)O1,0
CC1=CC=NC(C)O1,6
C/C=N/C=C\C(C)=O,38
C[C@H]1C=CN2C[C@@H]2O1,141